Substituent effects on [R]CS(N)(=O)=O ([1,3] hydrogen shift), calculated (gas phase, electronic energies; closed-shell steps only; lowest routes found; machine-learned potential)

R = difluoromethyl: NS(=O)(=O)CC(F)F → NS(=O)(O)=CC(F)F

R,barrier / kJ/mol,reaction energy / kJ/mol
ethynyl,260 ± 2,174 ± 2
cyano,246 ± 2,164 ± 2
isopropyl,288 ± 2,205 ± 2
formyl,218 ± 2,127 ± 2
2-thienyl,277 ± 3,191 ± 3
amino,294 ± 2,220 ± 2
methylsulfonyl,250 ± 3,125 ± 3
4-pyridyl,279 ± 3,182 ± 3
trifluoromethyl,266 ± 3,181 ± 3
carboxy,230 ± 2,143 ± 2
trifluoromethoxy,275 ± 3,207 ± 3
carboxymethyl,282 ± 3,181 ± 3
cyanomethyl,279 ± 2,197 ± 2
fluoro,295 ± 2,231 ± 2
difluoromethyl,264 ± 2,184 ± 2
methylsulfinyl,272 ± 2,169 ± 2
2-oxopropyl,289 ± 3,181 ± 3
carbamoyl,238 ± 2,155 ± 2
methoxymethyl,276 ± 2,179 ± 2
aminomethyl,290 ± 2,202 ± 2
dimethylamino,285 ± 2,213 ± 2
methoxycarbonyl,272 ± 3,149 ± 3
propynyl,272 ± 2,179 ± 2
ethyl,296 ± 2,208 ± 2
4-chlorophenyl,293 ± 4,191 ± 4
chloromethyl,273 ± 2,189 ± 2
methoxy,283 ± 2,217 ± 2
methylthio,273 ± 2,187 ± 2
2-hydroxyethyl,292 ± 2,201 ± 2
hydroxymethyl,289 ± 2,204 ± 2
tert-butyl,287 ± 3,206 ± 3
cyclobutyl,296 ± 3,204 ± 3
cyclopropyl,288 ± 2,206 ± 2
vinyl,275 ± 2,184 ± 2
H,287 ± 1,200 ± 1
methyl,294 ± 2,209 ± 2